Lowest calculated barriers found (gas phase, no zero-point energy; products apart; ±0.7 kcal/mol)

Reactions of CSS[C@](Cl)(SC)[C@H]1C=N1

| product | barrier (kcal/mol) | reaction energy (kcal/mol) |
|---|---|---|
| CSS/C(SC)=C1C=N\1.Cl | 38 | 23 |
| [C-]#[N+]CC(Cl)(SC)SSC | 43 | -20 |